[1,3] hydrogen shift, calculated barrier and reaction energy (electronic energies, gas phase; closed-shell steps only)

barrier, reaction energy in kJ/mol
- CC(=O)CC(=O)CCO → CC(=O)/C=C(/O)CCO: 258 ± 2, +20 ± 2
- CC(=O)CC(O)Cl → C=C(O)CC(O)Cl: 291 ± 2, +52 ± 2
- O=C[C@H]1N[C@H]1Cl → O/C=C1/NC1Cl: 299 ± 2, +84 ± 2
- C=C/C(=C/N)C(O)CO → C=C[C@H](C=N)[C@H](O)CO: 293 ± 3, +24 ± 3
- CN(C)CN(C)CC=O → CN(C)CN(C)/C=C/O: 291 ± 3, +36 ± 3
- CC1=C[SiH2]OC1CC=S → CC1=C[SiH2]OC1/C=C/S: 252 ± 3, +6 ± 3
- O=C(CC(O)C(=O)O)CC(F)(F)F → O=C(O)C(O)/C=C(/O)CC(F)(F)F: 289 ± 4, +48 ± 4
- O=C(CCO)CCCO → OCC/C=C(\O)CCO: 305 ± 2, +44 ± 2
- CC(C)(C)OC(=[NH2+])CC1CCC1 → CC(C)(C)O/C([NH3+])=C\C1CCC1: 340 ± 4, +110 ± 4
- O=CCC(=O)CBr → O=C/C=C(/O)CBr: 251 ± 2, +16 ± 2
- N#C[C@H]1C[C@@H]1N → N#C[C@H]1[CH-][C@@H]1[NH3+]: 301 ± 2, +289 ± 2
- CN(C)CC(=O)CC(O)[N+](=O)[O-] → CN(C)CC(=O)C/C(O)=[N+](/[O-])O: 286 ± 4, +49 ± 4
- C=CN(C)/C(=C/NC)PC → C=CN(C)C(/C=N/C)PC: 261 ± 3, -2 ± 3
- O=CCC(=O)CCO → O=CC/C(O)=C/CO: 303 ± 1, +39 ± 1
- O=CCC1(Cl)CC1(Cl)Cl → O/C=C/C1(Cl)CC1(Cl)Cl: 281 ± 3, +29 ± 3